[R]C=[N+](C)[O-] (ring closure (ring of 3)): calculated barriers for 5 substituents R (electronic energies, gas phase; lowest routes found)

R = 4-methylphenyl: Cc1ccc(/C=[N+](\C)[O-])cc1 → Cc1ccc(C2ON2C)cc1

barrier, reaction energy (kcal/mol)
- 4-methylphenyl  40 ± 2  7 ± 1
- methylthio  40 ± 1  8 ± 1
- bromo  44 ± 1  5 ± 1
- chloro  44 ± 1  4 ± 1
- 2-thienyl  46 ± 2  9 ± 1